Isomers, calculated energies in kcal/mol (gas phase, electronic energies; best shapes found; ±0.6 kcal/mol)

isomer,energy
CN1CC1(F)CC(N)=O,0.0
CN1O[C@@]2(N)C[C@]1(F)C2,48.4
CN(O)C1(F)C=C(N)C1,48.5
C=C(N)ON(C)C(=C)F,53.6